Computed reactions and their energies (gas phase, electronic energies; products apart; closed-shell steps only)

# CC/C=N\SCC

| product | reaction energy (kcal/mol) |
|---|---|
| CC=S.CCC=N | 15.8 ± 0.5 |
| C=C.CCCN=S | 45.7 ± 2.1 |
| C=C.CC/C=N\S | 28.6 ± 0.5 |